Loss of fluoride: 4 computed examples (electronic energies, gas phase; closed-shell steps only; from a machine-learned potential, ±0.02 eV)

barrier in eV
CN1[C@@H](F)CCC[C@]1(N)F → C[NH+]1C(=N)CCCC1F.[F-]: 2.74
O=C(CCF)O[O-] → O=C1CCOO1.[F-]: 2.11
O=C(CF)O[O-] → O=C1COO1.[F-]: 0.95
O=C(CC(F)F)O[O-] → O=C1CC(F)OO1.[F-]: 0.90